Retro-[2+1] cycloaddition, calculated barrier and reaction energy (gas phase, no zero-point energy; products apart; machine-learned potential)

barrier, reaction energy in kJ/mol
COC1(C#N)OC1=O → CO[C]C#N.O=C=O: 73 ± 2, +39 ± 2
COC1(C#N)OC1=O → COC(=O)C#N.[C-]#[O+]: 91 ± 2, -131 ± 2
C=CCC1(C)OC1=S → C=CCC(C)=O.[C-]#[S+]: 170 ± 2, +92 ± 2
C[C@H]1C(=O)[C@]1(C)CC(=O)O → C/C=C(\C)CC(=O)O.[C-]#[O+]: 180 ± 9, -76 ± 2
CC(S)(CF)N1C(=O)C1=O → CC(S)(CF)N=C=O.[C-]#[O+]: 31 ± 3, -126 ± 3
O=C(O)CC1C[S+]1[C-](Cl)Cl → C=CCC(=O)O.S=C(Cl)Cl: 35 ± 3, -141 ± 3